Computed barriers and reaction energies (gas phase, electronic energies; products apart; ±0.6 kcal/mol)

O=C=C1CC1[NH:1][CH2:2][OH:3] → O=C=C1CC1[NH2:1].[CH2:2]=[O:3] (loss of formaldehyde): broken N1–C2, O3–H4; formed N1–H4; energy change 17.5 kcal/mol; barrier 44.4 kcal/mol

OC[NH:4][CH:3]1C[C:2]1=C=[O:1] → OC/[N:4]=[CH:3]\C[C:2]#C[OH:1] (rearrangement): broken C2–C3, N4–H5; formed O1–H5; energy change 13.3 kcal/mol; barrier 47.8 kcal/mol

O=[C:1]=[C:2]1CC1NC[OH:3] → O=[C:1]1[C@@H:2]2C[C@@H]2NC[O:3]1 (rearrangement): broken O3–H4; formed C1–O3, C2–H4; energy change -39.2 kcal/mol; barrier 50.4 kcal/mol

O=C=C1CC1[NH:1][CH2:2][OH:3] → O=C=C1CC1[N:1]=[CH2:2].[OH2:3] (loss of water): broken N1–H4, C2–O3; formed O3–H4; energy change 11.2 kcal/mol; barrier 59.3 kcal/mol

O=C=[C:1]1C[CH:2]1[NH:3][CH2:4]O → O=C=[C:1](C[CH:2]=[NH:3])[CH2:4]O (rearrangement): broken C1–C2, N3–C4; formed C1–C4; energy change -24.4 kcal/mol; barrier 68.0 kcal/mol